Lowest calculated barriers found (gas phase, electronic energies; reactants and products apart; closed-shell steps only)

Reactant: CC1=CCC2NC=C12
Product: CC1=CCC=C1C=N
Barrier: 19 ± 1 kcal/mol
Reaction energy: -36 ± 1 kcal/mol

Reactant: CC1=CCC2NC=C12
Product: CC1=C2CNC2C=C1
Barrier: 60 ± 1 kcal/mol
Reaction energy: -1 ± 1 kcal/mol

Reactant: CC1=CCC2NC=C12
Product: CC1=CC[C@H]2N[C][C@H]12
Barrier: 71 ± 1 kcal/mol
Reaction energy: 53 ± 1 kcal/mol

Reactant: CC1=CCC2NC=C12
Product: CC1=C2[CH-][NH+]=C2CC1
Barrier: 85 ± 1 kcal/mol
Reaction energy: 38 ± 1 kcal/mol

Reactant: COC1C(C)=C1C=O
Product: C=O.CC1=CC1C=O
Barrier: 48 ± 1 kcal/mol
Reaction energy: 11 ± 1 kcal/mol

Reactant: COC1C(C)=C1C=O
Product: C=O.CC1C=C1C=O
Barrier: 48 ± 1 kcal/mol
Reaction energy: 18 ± 1 kcal/mol

Reactant: COC1C(C)=C1C=O
Product: C=C1C=C1C=O.CO
Barrier: 60 ± 1 kcal/mol
Reaction energy: 30 ± 1 kcal/mol

Reactant: COC1C(C)=C1C=O
Product: COCC(C)=C=C=O
Barrier: 62 ± 2 kcal/mol
Reaction energy: -13 ± 1 kcal/mol

Reactant: COC1C(C)=C1C=O
Product: CC1=CC1=C=O.CO
Barrier: 69 ± 1 kcal/mol
Reaction energy: 36 ± 1 kcal/mol

Reactant: CC12O[S+]1[C-]2O.SC1=C(Cl)CC1
Product: C[C@H]1OS[C@]1(O)[C@@]1(Cl)CCC1=S
Barrier: 21 ± 1 kcal/mol
Reaction energy: -33 ± 1 kcal/mol

Reactant: CC12O[S+]1[C-]2O.SC1=C(Cl)CC1
Product: C[C@]1([C@@]2(Cl)CCC2=S)OS[C@@H]1O
Barrier: 23 ± 1 kcal/mol
Reaction energy: -31 ± 1 kcal/mol

Reactant: CC12O[S+]1[C-]2O.SC1=C(Cl)CC1
Product: CC1OSC1=O.SC1=C(Cl)CC1
Barrier: 48 ± 1 kcal/mol
Reaction energy: -22 ± 1 kcal/mol

Reactant: C=CC(CBr)OC
Product: C/C=C/CBr.C=O
Barrier: 48 ± 1 kcal/mol
Reaction energy: 8 ± 1 kcal/mol

Reactant: C=CC(CBr)OC
Product: C=CC(Br)COC
Barrier: 55 ± 1 kcal/mol
Reaction energy: 1 ± 1 kcal/mol

Reactant: C=CC(CBr)OC
Product: Br.C=CC(=C)OC
Barrier: 59 ± 1 kcal/mol
Reaction energy: 12 ± 1 kcal/mol

Reactant: C=CC(CBr)OC
Product: C=C/C=C\Br.CO
Barrier: 72 ± 1 kcal/mol
Reaction energy: 14 ± 1 kcal/mol

Reactant: C=CC(CBr)OC
Product: C=C=CCBr.CO
Barrier: 79 ± 1 kcal/mol
Reaction energy: 28 ± 1 kcal/mol

Reactant: C=CC(CBr)OC
Product: C.C=CC(=O)CBr
Barrier: 90 ± 2 kcal/mol
Reaction energy: -4 ± 1 kcal/mol

Reactant: O=C(Cl)/N=C(\O)F
Product: O=C(F)/N=C(\O)Cl
Barrier: 3 ± 1 kcal/mol
Reaction energy: -1 ± 1 kcal/mol

Reactant: O=C(Cl)/N=C(\O)F
Product: F.O=C=NC(=O)Cl
Barrier: 55 ± 1 kcal/mol
Reaction energy: 5 ± 1 kcal/mol

Reactant: NN1C=CCCC1Cl
Product: Cl.NN1C=CCC=C1
Barrier: 30 ± 1 kcal/mol
Reaction energy: 22 ± 1 kcal/mol

Reactant: NN1C=CCCC1Cl
Product: C=C/C=N/N.C=CCl
Barrier: 62 ± 1 kcal/mol
Reaction energy: 38 ± 1 kcal/mol

Reactant: NN1C=CCCC1Cl
Product: [NH3+]N1[C-]=CCCC1Cl
Barrier: 74 ± 1 kcal/mol
Reaction energy: 72 ± 1 kcal/mol

Reactant: NN1C=CCCC1Cl
Product: N/N=C/CC/C=C/Cl
Barrier: 81 ± 1 kcal/mol
Reaction energy: 16 ± 1 kcal/mol

Reactant: NN1C=CCCC1Cl
Product: N=[N+]1[CH-]CCCC1Cl
Barrier: 85 ± 1 kcal/mol
Reaction energy: 22 ± 1 kcal/mol

Reactant: O/C=C/[NH2+][B-](F)(F)F
Product: F.O/C=C/NB(F)F
Barrier: 41 ± 1 kcal/mol
Reaction energy: 27 ± 1 kcal/mol

Reactant: O/C=C/[NH2+][B-](F)(F)F
Product: O=CC[NH2+][B-](F)(F)F
Barrier: 62 ± 1 kcal/mol
Reaction energy: -12 ± 1 kcal/mol

Reactant: O/C=C/[NH2+][B-](F)(F)F
Product: NB(F)F.O/C=C/F
Barrier: 84 ± 1 kcal/mol
Reaction energy: 36 ± 1 kcal/mol

Reactant: O/C=C/[NH2+][B-](F)(F)F
Product: C#CO.[NH3+][B-](F)(F)F
Barrier: 110 ± 1 kcal/mol
Reaction energy: 37 ± 1 kcal/mol

Reactant: CC(C)C1=CNCCOC1
Product: C=C(CNCC=O)C(C)C
Barrier: 61 ± 1 kcal/mol
Reaction energy: 3 ± 1 kcal/mol

Reactant: CC(C)C1=CNCCOC1
Product: C=C(/C=N\CCO)C(C)C
Barrier: 65 ± 1 kcal/mol
Reaction energy: 6 ± 1 kcal/mol

Reactant: CC(C)C1=CNCCOC1
Product: CC(C)C1(C=N)CCOC1
Barrier: 72 ± 2 kcal/mol
Reaction energy: -6 ± 1 kcal/mol

Reactant: CC(C)C1=CNCCOC1
Product: CC(C)[C@H]1[C@@H]2NCCO[C@@H]21
Barrier: 79 ± 1 kcal/mol
Reaction energy: 12 ± 1 kcal/mol

Reactant: CC(C)C1=CNCCOC1
Product: C=N/C=C(\COC)C(C)C
Barrier: 105 ± 1 kcal/mol
Reaction energy: 16 ± 1 kcal/mol

Reactant: CC(C)C1=CNCCOC1
Product: CC(C)[C@]12CNC[C@H]1OC2
Barrier: 110 ± 1 kcal/mol
Reaction energy: 1 ± 1 kcal/mol